Loss of formaldehyde, calculated (gas phase, no zero-point energy; products apart; closed-shell steps only; from a machine-learned potential, ±0.4 kcal/mol)

(reaction energy; kcal/mol)
- CN(C=N)CO → C/N=C/N.C=O: 21.1
- CC1(C)CSCC1OCO → C=O.CC1(C)CSCC1O: 17.3
- CC(C)=C(C)C(C)(C)C=O → C=C(C)C(C)=C(C)C.C=O: 27.4
- CC(/C(Cl)=C/CO)=C(/Cl)CO → C=O.CC(=C/Cl)/C(Cl)=C/CO: 19.5
- C=CCC(C)C(C)(C)CO → C=CCC(C)C(C)C.C=O: 18.4
- C=C(C)C/C=C(\CO)CCO → C=C(C)C/C=C/CCO.C=O: 22.2
- C/N=C1\[C@@H](Cl)C[C@@]1(C)CO → C/N=C1/[C@@H](C)C[C@@H]1Cl.C=O: 23.7